Lowest calculated barriers found (electronic energies, gas phase; relative to separate molecules; ±0.8 kcal/mol)

# FC1(F)C2=CC21.O=CCOCl

| product | barrier (kcal/mol) | reaction energy (kcal/mol) | kind |
|---|---|---|---|
| O=CCOC1(Cl)C=CC1(F)F | 2 | -114 |  |